Easiest reactions found, calculated (electronic energies, gas phase; reactants and products apart; closed-shell steps only)

Reactions of C=C1NC(CO)=C1C
  C=C=C(C)C(=N)CO   activation energy 34 ± 1 kcal/mol, reaction energy -9 ± 1 kcal/mol  (ring opening)
  CC1=NC(CO)=C1C   activation energy 69 ± 1 kcal/mol, reaction energy +18 ± 1 kcal/mol  ([1,3] hydrogen shift)

Reactions of COC(C)(Cl)PC
  CO/C(C)=P/C.Cl   activation energy 29 ± 1 kcal/mol, reaction energy +13 ± 1 kcal/mol  (loss of hydrogen chloride)
  C=C(OC)PC.Cl   activation energy 34 ± 1 kcal/mol, reaction energy +17 ± 1 kcal/mol  (loss of hydrogen chloride)
  CO/C(C)=P\C.Cl   activation energy 35 ± 1 kcal/mol, reaction energy +17 ± 1 kcal/mol  (loss of hydrogen chloride)
  C/P=C(/C)Cl.CO   activation energy 59 ± 1 kcal/mol, reaction energy +16 ± 1 kcal/mol  (loss of methanol)
  CO[PH](C)=C(C)Cl   activation energy 65 ± 1 kcal/mol, reaction energy +11 ± 1 kcal/mol  ([1,2] shift of a group)
  COC(CCl)PC   activation energy 66 ± 1 kcal/mol, reaction energy +6 ± 1 kcal/mol
  CCl.CPC(C)=O   activation energy 68 ± 1 kcal/mol, reaction energy +2 ± 1 kcal/mol  (loss of chloromethane)
  C=C(Cl)PC.CO   activation energy 72 ± 1 kcal/mol, reaction energy +19 ± 1 kcal/mol  (loss of methanol)

Reactions of C=C(/C(O)=C/C)C(C)C
  CC(C)C1=C(O)C(C)C1   activation energy 43 ± 1 kcal/mol, reaction energy +6 ± 1 kcal/mol  (ring closure (ring of 4))
  C/C=C(\O)[C@@]1(C)C[C@@H]1C   activation energy 77 ± 2 kcal/mol, reaction energy +7 ± 1 kcal/mol
  CC(C)[C@@]12C[C@]1(O)[C@@H]2C   activation energy 79 ± 1 kcal/mol, reaction energy +34 ± 1 kcal/mol

Reactions of C[C@@H]1[SiH2][C@H](N)O[C@H]1N
  C[C@@H](C=N)[SiH2][C@H](N)O   activation energy 50 ± 1 kcal/mol, reaction energy +4 ± 1 kcal/mol

Reactions of C/C=C(\C=S)CC(N)O
  C/C=C(\C=S)CC=O.N   activation energy 42 ± 1 kcal/mol, reaction energy +12 ± 1 kcal/mol  (loss of ammonia)
  C/C=C(\C=S)CC=N.O   activation energy 54 ± 1 kcal/mol, reaction energy +14 ± 1 kcal/mol  (loss of water)

Reactions of CC1CCCCC1(Cl)Cl
  CC1=C(Cl)CCCC1.Cl   activation energy 55 ± 1 kcal/mol, reaction energy +16 ± 1 kcal/mol  (loss of hydrogen chloride)
  CC1CCCC=C1Cl.Cl   activation energy 56 ± 1 kcal/mol, reaction energy +18 ± 1 kcal/mol  (loss of hydrogen chloride)
  C[C@@]1(Cl)CCCC[C@@H]1Cl   activation energy 73 ± 1 kcal/mol, reaction energy -2 ± 1 kcal/mol
  C=CCCCCC(Cl)Cl   activation energy 107 ± 1 kcal/mol, reaction energy +27 ± 1 kcal/mol

Reactions of CC(=O)/C=N\OCC1=CC1C
  C=C1[C@@H]([C@H](N=O)C(C)=O)[C@H]1C   activation energy 42 ± 1 kcal/mol, reaction energy -9 ± 1 kcal/mol  ([3,3] sigmatropic shift)
  CC(=O)C=N.CC1C=C1C=O   activation energy 56 ± 2 kcal/mol, reaction energy -21 ± 1 kcal/mol
  CC([O-])=C=[NH+]OCC1=CC1C   activation energy 76 ± 1 kcal/mol, reaction energy +34 ± 1 kcal/mol  ([1,2] hydrogen shift)

Reactions of C[C@@H]1OC(=O)C[Si@H]1C
  C=C[SiH](C)CC(=O)O   activation energy 53 ± 1 kcal/mol, reaction energy 0 ± 1 kcal/mol
  C=C1O[C@@H](C)[Si@H](C)O1   activation energy 58 ± 1 kcal/mol, reaction energy 0 ± 1 kcal/mol  ([1,3] shift of a group)
  C[C@@H]1OC(O)=C[Si@H]1C   activation energy 67 ± 1 kcal/mol, reaction energy +14 ± 1 kcal/mol  ([1,3] hydrogen shift)
  C[C@H](O)[Si@H](C)C=C=O   activation energy 69 ± 1 kcal/mol, reaction energy +20 ± 1 kcal/mol
  CC(=O)[SiH](C)CC=O   activation energy 77 ± 1 kcal/mol, reaction energy +16 ± 1 kcal/mol
  C=[Si](C)C(C)OC=O   activation energy 86 ± 1 kcal/mol, reaction energy +39 ± 1 kcal/mol

Reactions of C=C(C)SON.NCC(N)(O)F
  CC(=S)COC(N)(F)CN.[NH3+][O-]   activation energy 35 ± 1 kcal/mol, reaction energy +20 ± 1 kcal/mol
  C[C@@H](CNC[C@](N)(O)F)SON   activation energy 47 ± 1 kcal/mol, reaction energy -16 ± 1 kcal/mol  (addition)

Reactions of C=C=CC(=C)SCC
  C=C1C=C(SCC)C1   activation energy 33 ± 1 kcal/mol, reaction energy -7 ± 1 kcal/mol  (ring closure (ring of 4))
  C=C.C=C=CC(C)=S   activation energy 46 ± 1 kcal/mol, reaction energy +19 ± 1 kcal/mol  (loss of ethylene)
  C#C/C=C(\C)SCC   activation energy 48 ± 1 kcal/mol, reaction energy -2 ± 1 kcal/mol  ([1,5] hydrogen shift)
  C#CC.C#CSCC   activation energy 78 ± 1 kcal/mol, reaction energy +40 ± 1 kcal/mol
  [CH-]=C(C=C=C)[SH+]CC   activation energy 81 ± 1 kcal/mol, reaction energy +80 ± 1 kcal/mol  ([1,3] hydrogen shift)

Reactions of C=C1[C]N(Br)O1.N=CN=C(O)O
  C=C1ON(Br)C12NC=NC2(O)O   activation energy 13 ± 1 kcal/mol, reaction energy -60 ± 1 kcal/mol  ([4+1] cycloaddition)

Reactions of CC1CC=COC1
  C=CC.C=CC=O   activation energy 55 ± 1 kcal/mol, reaction energy +29 ± 1 kcal/mol  (retro-[4+2] cycloaddition)
  C[C@H]1C[C@H](C=O)C1   activation energy 70 ± 2 kcal/mol, reaction energy +9 ± 1 kcal/mol  ([1,3] shift of a group)
  C=C(C)CCC=O   activation energy 72 ± 1 kcal/mol, reaction energy +4 ± 1 kcal/mol
  C=C(C)C/C=C\O   activation energy 80 ± 1 kcal/mol, reaction energy +11 ± 1 kcal/mol